Lowest calculated barriers found (gas phase, electronic energies; reactants and products apart; closed-shell steps only)

C=C(C#N)OC.NC(=O)CC=S

| product | barrier (kcal/mol) | reaction energy (kcal/mol) | kind |
|---|---|---|---|
| C=C(OC)C(=N)OC(=N)CC=S | 30.3 ± 0.8 | +4.3 ± 0.8 | addition |
| COC(C#N)COC(=N)CC=S | 45.5 ± 0.9 | +2.2 ± 0.8 | addition |
| COC1=C=NC(N)(CC=S)OC1 | 57.6 ± 0.8 | +51.6 ± 0.9 | [4+2] cycloaddition |

C=C(C)C(=C)C(C)F

| product | barrier (kcal/mol) | reaction energy (kcal/mol) | kind |
|---|---|---|---|
| CC1=C(C(C)F)CC1 | 44.1 ± 0.6 | +6.8 ± 0.6 | ring closure (ring of 4) |
| C=CC(=C)C(=C)C.F | 61.8 ± 0.6 | +14.4 ± 0.6 | loss of hydrogen fluoride |
| C=C=C(C)C.C=CF | 75.3 ± 0.6 | +40.5 ± 0.6 |  |
| C=C(C)[C@]1(C)C[C@H]1F | 76.1 ± 2.1 | +11.8 ± 0.6 |  |
| C=C(C)C(C)C(=C)F | 101.7 ± 0.6 | +2.4 ± 0.6 |  |

FC1(Cl)OCNS1

| product | barrier (kcal/mol) | reaction energy (kcal/mol) | kind |
|---|---|---|---|
| C=[NH+][S-].O=C(F)Cl | 22.7 ± 0.5 | +18.5 ± 0.5 | retro-[3+2] cycloaddition |

C[C@H]1COC[C@](S)(CO)O1

| product | barrier (kcal/mol) | reaction energy (kcal/mol) | kind |
|---|---|---|---|
| CC(O)COCC(=S)CO | 39.8 ± 0.7 | +10.9 ± 0.7 |  |
| CC(S)COCC(=O)CO | 75.4 ± 0.7 | +1.0 ± 0.7 |  |
| CC(O)CO/C=C(\S)CO | 76.8 ± 0.7 | +9.5 ± 0.7 |  |

C/C(=C\N)CO.C=C1CNNS1

| product | barrier (kcal/mol) | reaction energy (kcal/mol) | kind |
|---|---|---|---|
| C=C(CO)[C@H](N)[C@]1(C)CNNS1 | 46.7 ± 0.8 | -15.2 ± 0.9 | addition |

C[C@@H](F)N(C)C(=O)[C@H](C)O

| product | barrier (kcal/mol) | reaction energy (kcal/mol) | kind |
|---|---|---|---|
| C/N=C(/O)C(C)O.C=CF | 66.9 ± 0.7 | +41.3 ± 0.7 |  |

CC1CSC(C)(C)CN1

| product | barrier (kcal/mol) | reaction energy (kcal/mol) | kind |
|---|---|---|---|
| CC(C)=CNC(C)CS | 75.1 ± 2.1 | +19.7 ± 0.6 |  |
| CC1(C)CNC(C)(C)S1 | 77.2 ± 0.6 | -1.8 ± 0.6 |  |
| C=C(C)CNC(C)CS | 78.1 ± 0.6 | +22.7 ± 0.6 |  |
| C/C=C/SC(C)(C)CN | 79.4 ± 0.6 | +16.4 ± 0.6 |  |
| CCC1NCC(C)(C)S1 | 85.4 ± 0.6 | +1.0 ± 0.6 |  |
| C/C=N/CC(C)(C)SC | 115.0 ± 0.6 | +15.1 ± 0.6 |  |
| CC1(C)CNCCCS1 | 137.0 ± 0.7 | +7.3 ± 0.6 |  |

C=C=NC=C=O.OC1=C([SiH3])C1

| product | barrier (kcal/mol) | reaction energy (kcal/mol) | kind |
|---|---|---|---|
| C=C=N/C=C(\O)C1([SiH3])CC1=O | 4.4 ± 0.8 | -46.5 ± 0.8 | addition |
| C=C=N/C=C\OC1(O)C=C1[SiH3] | 29.5 ± 0.8 | -17.2 ± 0.8 | addition |
| C=C(NC=C=O)[SiH2]C1=C(O)C1 | 61.7 ± 0.8 | -34.3 ± 0.8 | addition |

N#COC1(O)NOCO1

| product | barrier (kcal/mol) | reaction energy (kcal/mol) | kind |
|---|---|---|---|
| N=C=O.O=C1NOCO1 | 6.9 ± 0.6 | -29.5 ± 0.7 | loss of isocyanic acid |
| N=C=O.OC1=NOCO1 | 7.6 ± 0.6 | -16.7 ± 0.7 | loss of isocyanic acid |
| N#COC(=O)NOCO | 44.3 ± 0.6 | -9.2 ± 0.6 |  |

C=C=C=CN=C=S

| product | barrier (kcal/mol) | reaction energy (kcal/mol) | kind |
|---|---|---|---|
| S=C1CC#CC=N1 | 50.6 ± 0.6 | +31.0 ± 0.5 | ring closure (ring of 6) |
| C#CC#C.N=C=S | 69.3 ± 0.6 | +24.2 ± 0.5 |  |

CO/N=C1\CCC1F

| product | barrier (kcal/mol) | reaction energy (kcal/mol) | kind |
|---|---|---|---|
| CO/N=C1/C=CC1.F | 65.1 ± 0.6 | +14.8 ± 0.6 | loss of hydrogen fluoride |
| C.O=NC1=CCC1F | 83.3 ± 2.1 | +29.0 ± 2.1 | loss of methane |

C=C/C=C\C(F)N=C

| product | barrier (kcal/mol) | reaction energy (kcal/mol) | kind |
|---|---|---|---|
| F[C@H]1[C@H]2C=CCCN12 | 32.0 ± 0.6 | -1.7 ± 0.6 |  |
| C=N/C(F)=C\C=C/C | 37.5 ± 0.6 | -6.2 ± 0.6 | [1,5] hydrogen shift |
| C#N.C=CC/C=C\F | 52.2 ± 0.6 | +8.9 ± 0.6 | loss of hydrogen cyanide |
| C=N/C=C\C=C/CF | 57.5 ± 0.6 | +0.8 ± 0.6 | [1,5] shift of a group |
| C=C=C[C@H]1[C@@H](F)N1C | 57.5 ± 0.6 | +28.3 ± 0.6 |  |
| C=N/C(F)=C\C1CC1 | 62.1 ± 2.1 | +4.3 ± 0.6 |  |